Computed reactant, transition state and product (electronic energies, gas phase; machine-learned potential, ±0.5 kcal/mol)

C/C=C\CC(C)(O)CC → C=CCC.CCC(C)=O

Start (Å)
C -2.1 -1.1 2.2
C -1.6 -1.9 1.1
C -0.4 -1.7 0.5
C 0.6 -0.7 0.7
C 0.5 0.5 -0.2
C 1.5 1.6 0.3
O -0.8 1.1 -0.0
C 0.7 0.1 -1.6
C 0.7 1.3 -2.6
H -1.4 -0.3 2.5
H -2.3 -1.7 3.1
H -3.1 -0.6 2.0
H -2.2 -2.7 0.8
H -0.2 -2.4 -0.3
H 0.5 -0.3 1.8
H 1.6 -1.1 0.6
H 1.4 2.5 -0.3
H 2.5 1.2 0.1
H 1.4 1.8 1.3
H -1.4 0.4 -0.1
H -0.0 -0.6 -1.9
H 1.7 -0.4 -1.7
H 0.7 0.9 -3.7
H 1.5 1.9 -2.5
H -0.3 1.8 -2.5

Saddle point (Å), 46.5 kcal/mol above the start
C -1.9 -0.8 2.3
C -1.6 -1.4 1.0
C -0.3 -1.8 0.5
C 0.8 -1.0 0.8
C 0.3 0.6 -0.3
C 1.3 1.5 0.3
O -0.9 0.8 -0.2
C 0.8 0.1 -1.7
C 0.6 1.2 -2.8
H -1.1 -0.1 2.6
H -1.9 -1.6 3.1
H -2.8 -0.2 2.3
H -2.4 -2.0 0.6
H -0.3 -2.5 -0.3
H 0.8 -0.5 1.7
H 1.7 -1.3 0.4
H 1.3 2.5 -0.2
H 2.3 1.2 0.4
H 0.9 1.8 1.3
H -1.5 -0.3 0.2
H 0.1 -0.8 -2.0
H 1.8 -0.3 -1.7
H 0.8 0.8 -3.8
H 1.3 2.0 -2.6
H -0.4 1.6 -2.8

Product (Å), 9.2 kcal/mol from the start
C -1.7 -1.0 2.3
C -1.5 -1.7 0.9
C -0.1 -2.1 0.5
C 1.0 -1.8 1.2
C 0.1 1.2 -0.5
C 1.2 1.8 0.4
O -1.1 1.3 -0.2
C 0.5 0.6 -1.8
C 0.5 1.7 -2.9
H -1.1 -0.1 2.2
H -1.2 -1.6 3.1
H -2.7 -0.8 2.5
H -2.1 -2.7 0.9
H -0.0 -2.6 -0.4
H 0.9 -1.3 2.1
H 1.9 -2.1 0.8
H 1.8 2.5 -0.2
H 1.8 1.0 0.7
H 0.8 2.3 1.2
H -2.0 -1.1 0.1
H -0.2 -0.1 -2.1
H 1.5 0.2 -1.7
H 0.8 1.3 -3.9
H 1.2 2.5 -2.7
H -0.5 2.2 -3.0

Changing bonds at start, saddle and product (Å; atoms numbered as listed): C4–C5 1.54, 2.01, 3.57; O7–H20 0.96, 1.33, 2.62; C2–H20 2.62, 1.29, 1.09


C[C@]1(F)CC[C@@H]1C#N → CC1=C(C#N)CC1.F (loss of hydrogen fluoride)

Start (Å)
C -0.4 -0.9 1.4
C -0.5 -0.7 -0.1
F -1.4 -1.5 -0.6
C 0.9 -0.8 -0.8
C 1.0 0.8 -0.8
C -0.6 0.8 -0.6
C -1.1 1.8 0.3
N -1.5 2.5 1.1
H -1.4 -0.6 1.8
H 0.4 -0.3 1.8
H -0.2 -1.9 1.6
H 1.7 -1.4 -0.4
H 0.7 -1.1 -1.9
H 1.4 1.3 -1.7
H 1.5 1.1 0.1
H -1.1 0.8 -1.5

Saddle point (Å), 62.4 kcal/mol above the start
C -0.7 -1.2 1.3
C -0.2 -0.5 0.1
F -1.5 -0.9 -1.2
C 1.1 -0.6 -0.6
C 1.1 0.9 -1.0
C -0.3 0.9 -0.2
C -0.9 2.0 0.5
N -1.4 2.8 1.2
H -1.7 -0.9 1.5
H -0.1 -1.0 2.1
H -0.8 -2.3 1.0
H 1.9 -0.9 0.0
H 1.0 -1.3 -1.5
H 1.0 1.2 -2.0
H 1.8 1.5 -0.5
H -1.1 0.3 -1.0

Product (Å), 13.7 kcal/mol from the start
C -0.7 -1.2 1.4
C 0.0 -0.3 0.5
F -1.6 -0.7 -2.2
C 1.2 -0.6 -0.4
C 1.1 0.9 -0.9
C -0.1 1.0 0.1
C -1.0 2.0 0.5
N -1.7 2.8 0.8
H -1.5 -0.7 1.9
H -0.0 -1.6 2.2
H -1.1 -2.1 0.9
H 2.2 -0.8 0.1
H 1.1 -1.3 -1.2
H 0.9 1.1 -1.9
H 1.9 1.6 -0.6
H -1.4 -0.3 -1.4

Bond lengths, start to saddle to product (Å; atoms in order): C2–F3 1.38, 1.94, 3.12; C6–H16 1.09, 1.31, 2.30; F3–H16 2.50, 1.28, 0.92